Isomers by computed energy, kJ/mol (gas phase, no zero-point energy; best shapes found; from a machine-learned potential)

C=C=C(C)C(=N)C=C=O  0
C#C/C(C)=C(/N)C=C=O  16 ± 3
C=C=C(C)C(N)=C=C=O  25 ± 3
CC#CCC(=O)C#CN  91 ± 3

C=CC#COCC(C)=N  0
C=C=C=C1OCC1(C)N  6 ± 3
C=CC#COCC(=C)N  9 ± 3
CC#C[C@@]12C[C@]1(N)CO2  37 ± 3
CC#C[C@@]12N[C@]1(C)CO2  37 ± 3
CC#C[C@@]12O[C@@H]1[C@]2(C)N  113 ± 3

CC(O)CC#[N+][NH-]  0
CC1(O)C/C1=N/N  7 ± 2
CC(=O)C[C]NN  10 ± 2

CC1=CSCC1=N  0
NC1=C(C=S)CC1  79 ± 2
C=C(N)C1=CSC1  104 ± 2
C=C(N)C(=C)C=S  107 ± 2

C=CC1=C(C)SCOC1=O  0
C=C1SCOC(=O)/C1=C\C  13 ± 3
C=C1SCOC(=O)C12CC2  44 ± 3
C=C(SC=O)C(=C=O)CC  69 ± 3
C=C(SC=O)/C(C=O)=C/C  73 ± 3
C=CC1=C(O)OCSC1=C  76 ± 3

CC1=C(C)/C(=N/N)C1=O  0
C=C1/C(=N\N)C(=O)C1C  33 ± 3
CC1=C(N=N)C(=O)C1C  47 ± 3
C/C=C(\C)C(=C=O)N=N  58 ± 3
C=CC(C)C(=C=O)N=N  71 ± 3
CC(=C=[N+]=[N-])C(C)C=O  80 ± 3
C=C1C([NH+]=N)=C([O-])C1C  86 ± 3
CC1=C(C)C(N=N)=C1O  214 ± 3

CCOCC=C=C=O  0
CC1OCC=C=C1O  34 ± 1
C=COCCC#CO  54 ± 1

C[C@@H]1C=CN[C@@]1(F)S  0
C[C@@H]1CC=[NH+][C@@]1(F)[S-]  67 ± 2
C[C@@H]1C=C[NH2+][C@@]1(F)[S-]  93 ± 2

C/C(C=N)=N/C(O)Cl  0
CC1=NC(Cl)ONC1  99 ± 2
C=C1CNOC(Cl)N1  120 ± 2

BCC1=C(F)C(=C)OC1=O  0
O=C1C[C@@]1(F)[C@]1(C#[O+])[BH2-]C1  221 ± 3
O=C[C@@]1([C@]2(F)CC2=O)BC1  264 ± 3